Calculated barriers for different R in [R]CS(=O)(=O)Cl with vinyl alcohol (addition) (gas phase, electronic energies; relative to separate molecules; lowest routes found; from a machine-learned potential, ±0.7 kcal/mol)

R = ethynyl: C#CCS(=O)(=O)Cl.C=CO → C#CCS(=O)(O)(Cl)OC=C

| R | barrier (kcal/mol) | reaction energy (kcal/mol) |
|---|---|---|
| acetamido | 50.8 | +35.8 |
| vinyl | 42.8 | +38.8 |
| hydroxy | 47.8 | +38.1 |
| ethynyl | 43.9 | +32.7 |
| cyanomethyl | 52.3 | +40.4 |
| ethyl | 44.2 | +33.8 |
| cyclopropyl | 45.6 | +39.0 |